Isomers by computed energy, kJ/mol (gas phase, no zero-point energy; best shapes found; machine-learned potential, ±2 kJ/mol)

C[C@@]1(Br)CCCC[C@H]1O  0
C[C@@]1(CBr)CCC[C@H]1O  35
CCCCC(C)(Br)C=O  62
CC(Br)CCCCC=O  64

C=NCN(C)C(C)=N  0
CC1=NN(C)CN1C  21
C=C1NN(C)CN1C  84
CC1[N-]N(C)C=[N+]1C  132
CC1=[N+](C)[CH-]N(C)N1  240
C=C1[N-]N(C)C[NH+]1C  246